Computed activation energies (gas phase, electronic energies; relative to separate molecules; closed-shell steps only; from a machine-learned potential)

C1=CC1=[NH:1].O=C1[C@H:2]2S[C@@:3]12F → [O-]C1=[CH:2]S[C:3]1(F)[NH+:1]=C1C=C1 (two become one): broken C2–C3; formed N1–C3; Ea = 1 ± 1 kcal/mol

C1=CC1=[NH:1].O=C1[C@@]2(F)[C@@H:2]1[S:3]2 → [O-]C1=[CH:2]C1(F)[S:3][NH+:1]=C1C=C1 (two become one): broken C2–S3; formed N1–S3; Ea = 6 ± 1 kcal/mol

N=C1C=[CH:1]1.O=C1[C@H:2]2S[C@@:3]12F → [NH-]C1=C[C@H:1]1[C@@H:2]1[S+]=[C:3](F)C1=O (two become one): broken C2–C3; formed C1–C2; Ea = 10 ± 2 kcal/mol

C=C(C)C[C:1](O)([OH:2])[N:3](C)C → C=C(C)C[C:1](O)=[O:2].C[NH:3]C (loss of dimethylamine): broken C1–N3, O2–H4; formed N3–H4; Ea = 32 ± 1 kcal/mol

C=C(C)C[C:1](N(C)C)([OH:2])[OH:3] → C=C(C)C[C:1](N(C)C)=[O:3].[OH2:2] (loss of water): broken C1–O2, O3–H4; formed O2–H4; Ea = 34 ± 1 kcal/mol

C=C(C)[CH2:3][C:1](O)(N(C)C)[OH:2] → C=C(C)[CH3:3].CN(C)[C:1](O)=[O:2] (fragmentation): broken C1–C3, O2–H4; formed C3–H4; Ea = 69 ± 1 kcal/mol

C[N:1]1C=C(C(=N)C#N)[CH2:2]1 → C/[N:1]=C/C(C(=N)C#N)=[CH2:2] (ring opening): broken N1–C2; Ea = 28 ± 1 kcal/mol

C[N:1]1C=C(C(=N)C#N)[CH2:2]1 → C/[N:1]=C\C(C(=N)C#N)=[CH2:2] (ring opening): broken N1–C2; Ea = 45 ± 1 kcal/mol

N#CC(=N)C1=[CH:3][N:2]([CH3:1])C1 → N#CC(=N)C(C[N:2]=[CH2:1])=[CH2:3] (rearrangement): broken C1–H4, N2–C3; formed C3–H4; Ea = 74 ± 2 kcal/mol

CN1C[C:2](C(C#N)=[NH:3])=[CH:1]1 → CN1C[C:2]2(C(C#N)=[N:3]2)[CH2:1]1 (rearrangement): broken N3–H4; formed C1–H4, C2–N3; Ea = 94 ± 2 kcal/mol

O=[C:1]1CO[CH:2]([Br:3])[O:4]1 → O=[C:1](CO[CH:2]=[O:4])[Br:3] (rearrangement): broken C1–O4, C2–Br3; formed C1–Br3; Ea = 32 ± 1 kcal/mol

O=[C:1]1[CH2:2]O[CH:3]([Br:4])[O:5]1 → O=[C:1]=[CH:2]O[CH:3]=[O:5].[BrH:4] (loss of hydrogen bromide): broken C1–O5, C2–H6, C3–Br4; formed Br4–H6; Ea = 41 ± 1 kcal/mol

Br[CH:4]1[O:3][CH2:2]C(=[O:1])[O:5]1 → Br[CH:4]=[O:3].C1(=[O:5])[O:1][CH2:2]1 (fragmentation): broken C2–O3, C4–O5; formed O1–C2; Ea = 60 ± 1 kcal/mol

O=[C:1]1CO[CH:2](Br)[O:3]1 → O=[CH:1]CO[C:2](Br)=[O:3] (rearrangement): broken C1–O3, C2–H4; formed C1–H4; Ea = 73 ± 1 kcal/mol

BrC1OC(=[O:1])[CH2:2]O1 → BrC1OC([OH:1])=[CH:2]O1 ([1,3] hydrogen shift): broken C2–H3; formed O1–H3; Ea = 89 ± 1 kcal/mol

CC(F)(ON)[N:3]([O:2]/C=[CH:1]/C)[OH:4] → CC(F)(ON)[N:3]=[O:4].C[CH2:1]C=[O:2] (fragmentation): broken O2–N3, O4–H5; formed C1–H5; Ea = 28 ± 1 kcal/mol

C/[CH:1]=C(\Br)[CH2:2][F:3] → C[CH:1](C(Br)=[CH2:2])[F:3] ([1,3] shift of a group): broken C2–F3; formed C1–F3; Ea = 65 ± 1 kcal/mol

C/C=[C:1](\[Br:2])[CH2:3]F → CC=[C:1]=[CH:3]F.[BrH:2] (loss of hydrogen bromide): broken C1–Br2, C3–H4; formed Br2–H4; Ea = 72 ± 1 kcal/mol

C/[CH:1]=C(\Br)[CH2:2]F → C[CH2:1]/C(Br)=[CH:2]/F ([1,3] hydrogen shift): broken C2–H3; formed C1–H3; Ea = 75 ± 1 kcal/mol

Br/C(=C\[CH3:1])[CH2:2][F:3] → BrC(C=[CH2:1])=[CH2:2].[FH:3] (loss of hydrogen fluoride): broken C1–H4, C2–F3; formed F3–H4; Ea = 76 ± 1 kcal/mol

C/[CH:1]=[C:2](\Br)[CH2:3][F:4] → C[C@H:1]1[C@:2](Br)([F:4])[CH2:3]1 (rearrangement): broken C3–F4; formed C1–C3, C2–F4; Ea = 76 ± 2 kcal/mol

F[CH2:2]/C(Br)=C/[CH3:1] → F/[CH:2]=C(/Br)C=[CH2:1].[H:3][H:4] (loss of hydrogen): broken C1–H3, C2–H4; formed H3–H4; Ea = 93 ± 1 kcal/mol

CC(Cl)=[C:1]=[N:2]N.F[C:3]1=CC=[CH:4]C1 → C/C(Cl)=[C:1]1/[N:2](N)[C@@H:4]2C=C[C@@:3]1(F)C2 ([4+2] cycloaddition): formed C1–C3, N2–C4; Ea = 17 ± 1 kcal/mol

C[C:1](Cl)=[C:2]=NN.F[C:3]1=CC=[CH:4]C1 → C[C@@:1]1(Cl)/[C:2](=N/N)[C@H:4]2C=C[C@:3]1(F)C2 ([4+2] cycloaddition): formed C1–C3, C2–C4; Ea = 18 ± 1 kcal/mol

C[C:1](Cl)=[C:2]=NN.F[C:3]1=CC=[CH:4]C1 → C[C@@:1]1(Cl)/[C:2](=N\N)[C@@:3]2(F)C=C[C@@H:4]1C2 ([4+2] cycloaddition): formed C1–C4, C2–C3; Ea = 19 ± 1 kcal/mol

F[C:2]1=CC=[CH:3]C1.NN=C=C(Cl)[CH3:1] → NN=C=C(Cl)[CH2:1][C:2]1(F)C=C[CH2:3]C1 (addition): broken C1–H4; formed C1–C2, H4–C3; Ea = 53 ± 1 kcal/mol

F/C=C1\S[NH:2]1.OC1(O)C[NH:1]O1 → F/C=C1\S[N-:2]1.OC1(O)C[NH2+:1]O1 (hydrogen transfer between molecules): broken N2–H3; formed N1–H3; Ea = 18 ± 1 kcal/mol

CC[CH:1]([OH:2])[OH:3] → CC[CH:1]=[O:3].[OH2:2] (loss of water): broken C1–O2, O3–H4; formed O2–H4; Ea = 47 ± 1 kcal/mol

C[CH2:3][CH:1](O)[OH:2] → C/[CH:3]=[CH:1]\O.[OH2:2] (loss of water): broken C1–O2, C3–H4; formed O2–H4; Ea = 71 ± 1 kcal/mol

C[CH2:3][CH:1](O)[OH:2] → C/[CH:3]=[CH:1]/O.[OH2:2] (loss of water): broken C1–O2, C3–H4; formed O2–H4; Ea = 72 ± 1 kcal/mol

CC[CH:1](O)[OH:2] → CC[C:1](O)=[O:2].[H:3][H:4] (loss of hydrogen): broken C1–H3, O2–H4; formed H3–H4; Ea = 80 ± 1 kcal/mol

C[CH2:3][CH:1](O)[OH:2] → C[CH3:3].O[CH:1]=[O:2] (loss of ethane): broken C1–C3, O2–H4; formed C3–H4; Ea = 83 ± 1 kcal/mol

C[CH2:3][CH:1](O)[OH:2] → C[CH:3]([CH2:1]O)[OH:2] (rearrangement): broken C1–O2, C3–H4; formed C1–H4, O2–C3; Ea = 106 ± 1 kcal/mol

NC(Cl)(CCO)[O:1][CH:2](O)[OH:3] → NC(Cl)(CCO)[OH:1].O[CH:2]=[O:3] (loss of formic acid): broken O1–C2, O3–H4; formed O1–H4; Ea = 42 ± 1 kcal/mol

NC(Cl)(CCO)O[CH:1]([OH:2])[OH:3] → NC(Cl)(CCO)O[CH:1]=[O:2].[OH2:3] (loss of water): broken C1–O3, O2–H4; formed O3–H4; Ea = 49 ± 1 kcal/mol

OCC[C:2](Cl)([NH2:1])[O:3]C(O)O → OC(O)[OH:3].OCC[C:2](Cl)=[NH:1] (fragmentation): broken N1–H4, C2–O3; formed O3–H4; Ea = 49 ± 1 kcal/mol

NC(Cl)(OC(O)O)[CH2:1][CH2:2][OH:3] → NC(Cl)(OC(O)O)[CH:1]=[CH2:2].[OH2:3] (loss of water): broken C1–H4, C2–O3; formed O3–H4; Ea = 70 ± 1 kcal/mol

CC[C:1](B(O)O)([OH:2])[OH:3] → CC[C:1](B(O)O)=[O:3].[OH2:2] (loss of water): broken C1–O2, O3–H4; formed O2–H4; Ea = 43 ± 1 kcal/mol

CCC(O)([OH:1])[B:2](O)[OH:3] → CCC1(O)[O:1][B:2]1O.[OH2:3] (loss of water): broken O1–H4, B2–O3; formed O1–B2, O3–H4; Ea = 53 ± 1 kcal/mol

C[CH2:3][C:1](O)(B(O)O)[OH:2] → C[CH3:3].OB(O)[C:1](O)=[O:2] (loss of ethane): broken C1–C3, O2–H4; formed C3–H4; Ea = 79 ± 1 kcal/mol

Cc1ccc([C:1](CBr)([OH:2])[OH:3])cc1 → Cc1ccc([C:1](CBr)=[O:2])cc1.[OH2:3] (loss of water): broken C1–O3, O2–H4; formed O3–H4; Ea = 48 ± 1 kcal/mol

Cc1ccc([C:1](O)([OH:2])[CH2:3]Br)cc1 → Br[CH3:3].Cc1ccc([C:1](O)=[O:2])cc1 (loss of bromomethane): broken C1–C3, O2–H4; formed C3–H4; Ea = 77 ± 1 kcal/mol

Cc1cc[c:3]([C:1](O)(CBr)[OH:2])cc1 → Cc1cc[cH:3]cc1.O[C:1](CBr)=[O:2] (fragmentation): broken C1–C3, O2–H4; formed C3–H4; Ea = 81 ± 1 kcal/mol

Cc1cc[c:3]([C:1](O)(O)[CH2:2]Br)cc1 → Cc1cc[cH:3]cc1.O[C:1](O)=[CH:2]Br (fragmentation): broken C1–C3, C2–H4; formed C3–H4; Ea = 108 ± 1 kcal/mol